Isomers, calculated energies in kcal/mol (gas phase, no zero-point energy; best shapes found; from a machine-learned potential, ±0.3 kcal/mol)

| isomer | energy |
|---|---|
| C#CC(C)=C1CC1 | 0.0 |
| C#CC1C/C1=C\C | 3.1 |
| C#CC1CC12CC2 | 7.0 |
| C#CC1=C(CC)C1 | 12.5 |
| C#CCCC1=CC1 | 18.1 |
| C=C=CCC1=CC1 | 18.1 |
| C=C1[C@H]2[C@@H]1C21CC1 | 19.3 |